Computed barriers for different R in [R]CC=O with ozone (addition) (electronic energies, gas phase; relative to separate molecules; lowest routes found; machine-learned potential)

R = silyl: O=CC[SiH3].O=[O+][O-] → O=C(C[SiH3])OOO

| R | barrier (kJ/mol) | reaction energy (kJ/mol) |
|---|---|---|
| silyl | 62 ± 9 | -275 ± 3 |
| 4-methoxyphenyl | 62 ± 9 | -274 ± 2 |
| H | 63 ± 10 | -275 ± 4 |
| 2-thienyl | 64 ± 9 | -271 ± 3 |
| acetamido | 65 ± 9 | -264 ± 3 |
| 4-pyridyl | 65 ± 9 | -272 ± 4 |
| acetyl | 65 ± 9 | -270 ± 2 |
| cyano | 77 ± 9 | -262 ± 2 |